BrC1CO1 with 6 partners: lowest computed barriers found (gas phase, electronic energies; relative to the pair in contact; products in contact)

- hydroperoxide ion → OO.[Br-].[C]1CO1 (barrier 3 ± 2 kJ/mol, reaction energy -35 ± 2 kJ/mol)
- hydroxide → BrC1[CH-]O1.O (barrier 10 ± 2 kJ/mol, reaction energy -7 ± 2 kJ/mol)
- fluoride → O=CCF.[Br-] (barrier 25 ± 2 kJ/mol, reaction energy -222 ± 2 kJ/mol)
- methanethiolate → CSCC=O.[Br-] (barrier 27 ± 2 kJ/mol, reaction energy -267 ± 2 kJ/mol)
- methoxide → COC1CO1.[Br-] (barrier 51 ± 2 kJ/mol, reaction energy -223 ± 2 kJ/mol)
- dihydrogen phosphate → O=CCOP(=O)(O)O.[Br-] (barrier 62 ± 3 kJ/mol, reaction energy -154 ± 3 kJ/mol)